Calculated reactions, lowest barriers found (gas phase, electronic energies; reactants and products apart; closed-shell steps only)

From CC(S)(Cl)C=N.CC1=CC1(O)S
* CC1=C[C@@]1(S)O[C@H](N)[C@@](C)(S)Cl, energy change -15.0 ± 0.8 kcal/mol   barrier 41.8 ± 0.8 kcal/mol
From C/N=C(\C)C1CCOC1
* CN/C(C)=C1\CCOC1, energy change 3.9 ± 0.6 kcal/mol   barrier 65.0 ± 0.6 kcal/mol
* CN/C(C)=C1/CCOC1, energy change 4.2 ± 0.6 kcal/mol   barrier 67.9 ± 0.6 kcal/mol
* C=CC(CO)/C(C)=N/C, energy change 6.5 ± 0.6 kcal/mol   barrier 84.9 ± 0.6 kcal/mol
* C/N=C(\C)C(C)CC=O, energy change -3.4 ± 0.6 kcal/mol   barrier 87.4 ± 2.1 kcal/mol
* C=N/C(C)=C/COCC, energy change 18.4 ± 0.6 kcal/mol   barrier 93.5 ± 2.1 kcal/mol
From C[C@@H]1NC[C@@](C)(F)CO1
* C/C=N/CC(C)(F)CO, energy change 8.7 ± 0.6 kcal/mol   barrier 58.7 ± 0.6 kcal/mol
* CC1=CNC(C)OC1.F, energy change 13.0 ± 0.6 kcal/mol   barrier 62.6 ± 0.6 kcal/mol
* C=C1CNC(C)OC1.F, energy change 18.7 ± 0.6 kcal/mol   barrier 65.5 ± 0.6 kcal/mol
* C=COCC(C)(F)CN, energy change 20.5 ± 0.6 kcal/mol   barrier 78.2 ± 0.6 kcal/mol
* C.CC1(F)CN=COC1, energy change 12.1 ± 0.6 kcal/mol   barrier 95.5 ± 0.7 kcal/mol
From CC(O)(F)CF.ON1CCC1=S
* CC(F)(CF)OC1([S-])CC[NH+]1O, energy change 5.6 ± 0.8 kcal/mol   barrier 35.7 ± 0.8 kcal/mol
From C=CC/C(C)=C(/O)OC
* C=CCC(C)=C=O.CO, energy change 14.7 ± 0.4 kcal/mol   barrier 43.3 ± 0.4 kcal/mol
* C=CCC(C)C(=O)OC, energy change -28.3 ± 0.4 kcal/mol   barrier 50.8 ± 0.4 kcal/mol
From C#CON1CCNC1
* C1=NCNC1.C=C=O, energy change -56.4 ± 0.6 kcal/mol   barrier 11.1 ± 0.6 kcal/mol
* C1=NCCN1.C=C=O, energy change -64.0 ± 0.6 kcal/mol   barrier 14.2 ± 0.6 kcal/mol